Calculated relative energies of isomers, kcal/mol (electronic energies, gas phase; best shapes found; ±0.5 kcal/mol)

CS(=O)Cc1ccc(F)cc1  0.0
CSCC1=C[C@H]2O[C@@]2(F)C=C1  23.4
C[S+](O)[CH-]c1ccc(F)cc1  25.8
CS(=O)C1C2C=CC(F)=CC21  36.1
[CH2-][S+]1CC2C=CC(F)=CC2O1  52.4

CN/C=C/C=C/N  0.0
C/N=C/C/C=C/N  0.5
C/N=C/C=C\CN  3.5
CN[C@H]1C=C[C@@H]1N  18.3
NC/C=C\C1CN1  18.6
CN/C=C/[C-]=C/[NH3+]  67.9

CCNC(=O)NBr  0.0
CCN/C(O)=N\Br  7.9
CC/N=C(/O)NBr  19.0
CCOC(=N)NBr  19.4
CC[NH2+]/C([O-])=N/Br  24.0

CCN=C=C(N)O  0.0
CN(C#CN)CO  13.5
NC1[C]N(O)CC1  32.0
CCN(O)[C]C=N  40.6
CCN(O)C#CN  44.4

O=C(NCF)Nc1ccc(F)cc1  0.0
O/C(=N/c1ccc(F)cc1)NCF  11.8
O=C(/N=C1\C=CC(F)=CC1)NCF  28.4
[O-]/C(=N\CF)[NH2+]c1ccc(F)cc1  35.0

CSNC(=O)N[Si](C)(C)C  0.0
CSNC(=N)O[Si](C)(C)C  3.7
CS/N=C(/O)N[Si](C)(C)C  11.1
CSN/C(O)=N\[Si](C)(C)C  16.4
CS/N=C(\[O-])[NH2+][Si](C)(C)C  32.5